Calculated reaction energies (electronic energies, gas phase; reactants and products apart; from a machine-learned potential, ±0.7 kcal/mol)

reactant: N[C@H]1C(=O)[NH:2]C(=[O:1])[C@H]1c1ccc(Cl)cc1
product: N[C@H]1C(=O)[N:2]=C([OH:1])[C@H]1c1ccc(Cl)cc1
bonds: broken N2-H3; formed O1-H3
reaction energy: +15.2 kcal/mol

reactant: N[C@@H:3]1[C@H](c2ccc(Cl)cc2)C(=O)[NH:1][C:2]1=O
product: N[CH2:3]C(C(=O)[N:1]=[C:2]=O)c1ccc(Cl)cc1
bonds: broken N1-H4, C2-C3; formed C3-H4
reaction energy: +16.9 kcal/mol

reactant: N=[C:2](OCBr)[Cl:3].O=C1[C@@H](O)[C@@H]1[OH:1]
product: N=[C:2](OCBr)[O:1][C@@H]1C(=O)[C@H]1O.[ClH:3]
bonds: broken O1-H4, C2-Cl3; formed O1-C2, H4-Cl3
reaction energy: -4.9 kcal/mol

reactant: O[C:2]#C/C(Cl)=C1/CCC1=[CH2:1]
product: O[C:2]1=C=C(Cl)C2=C(CC2)[CH2:1]1
bonds: formed C1-C2
reaction energy: -3.1 kcal/mol

reactant: OC#[C:2]/C(Cl)=C1/CCC1=[CH2:1]
product: O[C][C:2]1=C(Cl)C2=C(CC2)[CH2:1]1
bonds: formed C1-C2
reaction energy: +13.9 kcal/mol

reactant: C=C1CC/C1=C(\Cl)[C:1]#C[OH:2]
product: C=C1CC/C1=C(\Cl)[CH:1]=C=[O:2]
bonds: broken O2-H3; formed C1-H3
reaction energy: -31.4 kcal/mol

reactant: C=C1[CH2:1]C/[C:2]1=C(\Cl)C#[C:3]O
product: C=C1[C@H:1]2C[C@@:2]12C(Cl)=C=[CH:3]O
bonds: broken C1-H4; formed C1-C2, C3-H4
reaction energy: +20.5 kcal/mol